Computed reactions, easiest found (electronic energies, gas phase; reactants and products apart; closed-shell steps only; from a machine-learned potential)

{
 "reactant": "Cl[C@@H]1C[C@@H]2N[C@@H]2C1",
 "reactions_ev": [
  {
   "product": "C1=C[C@@H]2N[C@@H]2C1.Cl",
   "reaction_energy": 0.75,
   "barrier": 2.58,
   "error": 0.02,
   "type": "loss of hydrogen chloride"
  },
  {
   "product": "N=C1CCC(Cl)C1",
   "reaction_energy": -0.88,
   "barrier": 2.67,
   "error": 0.09
  },
  {
   "product": "N[C@@H]1C=C[C@H](Cl)C1",
   "reaction_energy": -0.55,
   "barrier": 2.88,
   "error": 0.02
  }
 ]
}


{
 "reactant": "Cc1c[nH]cn1.O=C(Br)/C=C\\S",
 "reactions_ev": [
  {
   "product": "CC1=N[C@@H]2N[C@H]1[C@H](C(=O)Br)[C@@H]2S",
   "reaction_energy": -0.01,
   "barrier": 1.28,
   "error": 0.04,
   "type": "[4+2] cycloaddition"
  },
  {
   "product": "C=C1N=CN[C@@H]1O[C@H](Br)/C=C\\S",
   "reaction_energy": 0.92,
   "barrier": 2.07,
   "error": 0.04,
   "type": "addition"
  },
  {
   "product": "C[C@@]1([C@@H](S)CC(=O)Br)C=NC=N1",
   "reaction_energy": -0.11,
   "barrier": 2.17,
   "error": 0.04,
   "type": "addition"
  },
  {
   "product": "C[C@@]1([C@@H](CS)C(=O)Br)C=NC=N1",
   "reaction_energy": 0.0,
   "barrier": 2.4,
   "error": 0.04,
   "type": "addition"
  },
  {
   "product": "CC1=NCNC1/C(=C/S)C(=O)Br",
   "reaction_energy": 0.16,
   "barrier": 2.49,
   "error": 0.04,
   "type": "addition"
  },
  {
   "product": "CC1=NCNC1/C(S)=C/C(=O)Br",
   "reaction_energy": 0.02,
   "barrier": 2.67,
   "error": 0.04,
   "type": "addition"
  },
  {
   "product": "C[C@@H]1N=CN[C@H]1OC(Br)=C=CS",
   "reaction_energy": 1.76,
   "barrier": 2.68,
   "error": 0.04,
   "type": "addition"
  },
  {
   "product": "Cc1nc[nH]c1C(S)/C=C(/O)Br",
   "reaction_energy": -0.06,
   "barrier": 3.42,
   "error": 0.04,
   "type": "addition"
  }
 ]
}